Isomers, calculated energies in kJ/mol (gas phase, electronic energies; best shapes found)

C=NC(=N/C)/C(O)=N/C < CC/N=C(\C#N)N(C)O < C/N=C1\CN=C1N(C)O < C=NC(=C=NC)N(C)O < C=[NH+]C(=C=NC)N(C)[O-]
0, 61 ± 3, 169 ± 3, 230 ± 3, 383 ± 9

Cl[C@@H]1CC[C@H](Br)O1 < Cl[C@@H]1C[C@H](Br)CO1 < Cl[C@H]1CO[C@@H](Br)C1 < O=CCCC(Cl)Br < OC(Br)C/C=C/Cl
0, 12 ± 2, 13 ± 2, 20 ± 2, 46 ± 2